Partners for CC(=O)OC(C)=O: lowest calculated barriers found (electronic energies, gas phase; reactants and products apart; closed-shell steps only; machine-learned potential)

dimethylamine: CC(=O)N(C)C.CC(=O)O, barrier 10.0 ± 0.7 kcal/mol, ΔE -16.8 ± 0.7 kcal/mol
ammonia: CC(=O)O.CC(N)=O, barrier 11.9 ± 0.6 kcal/mol, ΔE -11.8 ± 0.6 kcal/mol
hydrogen fluoride: CC(=O)F.CC(=O)O, barrier 13.1 ± 0.6 kcal/mol, ΔE -6.5 ± 0.6 kcal/mol
hydroxyborane: CC(=O)OC(C)OBO, barrier 14.8 ± 0.6 kcal/mol, ΔE -49.6 ± 0.6 kcal/mol
methanethiol: CC(=O)O.CSC(C)=O, barrier 20.4 ± 0.7 kcal/mol, ΔE -10.4 ± 0.6 kcal/mol
hydrogen peroxide: CC(=O)O.CC(=O)OO, barrier 22.0 ± 0.4 kcal/mol, ΔE -16.4 ± 0.4 kcal/mol
hydrogen sulfide: CC(=O)O.CC(=O)S, barrier 24.9 ± 0.6 kcal/mol, ΔE -5.2 ± 0.6 kcal/mol
phosphaethene: CC(=O)CPOC(C)=O, barrier 25.3 ± 0.6 kcal/mol, ΔE -36.4 ± 0.6 kcal/mol
furan: CC(=O)O[C@]1(C)O[C@H]2C=C[C@@H]1O2, barrier 34.2 ± 0.5 kcal/mol, ΔE 10.3 ± 0.5 kcal/mol
hydrazine: CC(=O)OC(C)(O)NN, barrier 34.6 ± 0.6 kcal/mol, ΔE -12.5 ± 0.6 kcal/mol
formic acid: C=C(OC(C)=O)OC(O)O, barrier 38.0 ± 0.4 kcal/mol, ΔE 18.4 ± 0.4 kcal/mol
isoprene: C=C(C)C(CC(C)=O)OC(C)=O, barrier 41.4 ± 0.5 kcal/mol, ΔE -15.3 ± 0.5 kcal/mol
pyrrole: C=C(OC(C)=O)OC1CC=CN1, barrier 42.8 ± 0.8 kcal/mol, ΔE 23.7 ± 0.8 kcal/mol
hydrogen cyanide: C=C(OC=N)OC(C)=O, barrier 44.3 ± 0.6 kcal/mol, ΔE 14.0 ± 0.6 kcal/mol
trimethylamine: CC(=O)N(C)C.COC(C)=O, barrier 63.4 ± 0.8 kcal/mol, ΔE -10.2 ± 0.8 kcal/mol
N,N-dimethylvinylamine: C=C(N(C)C)C(C)(O)OC(C)=O, barrier 90.6 ± 0.9 kcal/mol, ΔE -7.5 ± 0.8 kcal/mol